Calculated reactions, lowest barriers found (gas phase, no zero-point energy; relative to separate molecules; products apart, ions in contact; closed-shell steps only; machine-learned potential)

reaction, reaction energy, barrier (kJ/mol)
C=C/C(=C\CN)CCl >> C/C=C(\C=C\N)CCl  -36 ± 2  146 ± 2
C=C/C(=C\CN)CCl >> C=CC(=C)/C=C/N.Cl  46 ± 2  233 ± 2
C=C/C(=C\CN)CCl >> CC1NCC=C1CCl  -53 ± 2  241 ± 2
C=C/C(=C\CN)CCl >> N/C=C/C1(CCl)CC1  8 ± 2  255 ± 2
C=C/C(=C\CN)CCl >> C=C=C(C=C)CCl.N  104 ± 2  273 ± 3
C=C/C(=C\CN)CCl >> C=C[C@H](CCl)[C@@H]1CN1  52 ± 2  351 ± 2
CCC1(C)OCC=C=C1C >> C#C/C(C)=C(/C)CC.C=O  20 ± 2  122 ± 2
CCC1(C)OCC=C=C1C >> C=CC#CC.CCC(C)=O  -36 ± 2  130 ± 2
CCC1(C)OCC=C=C1C >> C=C.CC1=C(C)OCC=C1  -69 ± 2  210 ± 2
C/C([O-])=C\C(=O)CC1CCC1 >> CC(=O)CC(=O)C[C-]1CCC1  226 ± 2  246 ± 2
C/C([O-])=C\C(=O)CC1CCC1 >> CC(=O)C/C([O-])=C/C1CCC1  61 ± 2  280 ± 2
C/C([O-])=C\C(=O)CC1CCC1 >> CC/C=C\C=C(\[O-])CC(C)=O  8 ± 2  377 ± 3
C/C([O-])=C\C(=O)CC1CCC1 >> C=CC[CH-]CC(=O)CC(C)=O  204 ± 2  396 ± 2
C[Si](C)(N)C=C=O >> C[Si](C)([NH3+])C#C[O-]  140 ± 2  199 ± 2
C[Si](C)(N)C=C=O >> CC(=O)/C=[Si](\C)N  98 ± 2  213 ± 2
C[Si](C)(N)C=C=O >> C#CO[Si](C)(C)N  51 ± 2  215 ± 2
C[Si](C)(N)C=C=O >> C[Si]1(C)CC(=O)N1  -31 ± 2  274 ± 2
C[Si](C)(N)C=C=O >> C=C=O.C=[Si](C)N  262 ± 2  323 ± 2
C[Si](C)(N)C=C=O >> C[Si]1(C)NC1C=O  141 ± 2  388 ± 9
CNC(=NC#N)NC >> C/N=C(/N=C=N)NC  78 ± 2  174 ± 2
CNC(=NC#N)NC >> C/N=C(\NC)NC#N  62 ± 2  198 ± 2
CNC(=NC#N)NC >> CNC(=N)N(C)C#N  39 ± 2  330 ± 3
CNC(=NC#N)NC >> CN=C=NC(=N)NC  69 ± 2  358 ± 2
C=C=C1OC(=C)P1.CON1C=NC(Br)=C1 >> C=C=C1OC(C[C@H]2[C@H](Br)N=CN2OC)=P1  -84 ± 4  131 ± 5
CN[C@H](Cl)[C@H](Cl)NC >> CNC(Cl)/C=[NH+]/C.[Cl-]  37 ± 2  87 ± 2
CN[C@H](Cl)[C@H](Cl)NC >> C/N=C/C(Cl)NC.Cl  71 ± 2  111 ± 2
CN[C@H](Cl)[C@H](Cl)NC >> CN/C=C(\Cl)NC.Cl  94 ± 2  130 ± 2
CN[C@H](Cl)[C@H](Cl)NC >> CNC(NC)C(Cl)Cl  54 ± 2  239 ± 2
C=CN[C@H](C)C[C@@]1(C)CN1 >> C/C=N/[C@H](C)C[C@@]1(C)CN1  -24 ± 3  262 ± 3
C=CN[C@H](C)C[C@@]1(C)CN1 >> C=CN[C@H](C)C[C@@]1(C)[CH-][NH2+]1  206 ± 3  315 ± 3
C=CN[C@H](C)C[C@@]1(C)CN1 >> C/C=C/C1(C)CN1.C=CN  78 ± 3  326 ± 3
C=CN[C@H](C)C[C@@]1(C)CN1 >> C=CNC(C)CC(=C)CN  -37 ± 3  356 ± 3